Loss of carbon monoxide, calculated reaction energy and barrier (gas phase, electronic energies; products apart; closed-shell steps only; ±0.6 kcal/mol)

reaction energy, barrier in kcal/mol
O=C1C(=O)[C@@H](Cl)CO[C@H]1O>>O=C1[C@H](O)OC[C@@H]1Cl.[C-]#[O+]  -0.6  45.2
CN(O)C(=S)C=O>>CN(O)[C]S.[C-]#[O+]  34.6  54.7
O=C=C=CC(=O)CC=O>>C=C(O)C=C=C=O.[C-]#[O+]  0.6  41.0
CC(C)C(=S)C=O>>CC(C)[C]S.[C-]#[O+]  49.2  62.4
COC1ON1C(=O)C(=O)F>>COC1ON1C(=O)F.[C-]#[O+]  2.9  52.6
CCC(=O)C(=O)C(=O)Cl>>CCC(=O)C(=O)Cl.[C-]#[O+]  -3.2  24.0
O=C=C1CCC=N1>>C1=CN=CC1.[C-]#[O+]  -4.6  73.0